[R]C1=CC(=O)C=CC1=O with cyclopentadiene ([4+2] cycloaddition): computed barriers against R (gas phase, electronic energies; relative to separate molecules; lowest routes found; machine-learned potential)

R = cyclopropyl: C1=CCC=C1.O=C1C=CC(=O)C(C2CC2)=C1 → O=C1C(C2CC2)=CC(=O)[C@H]2[C@@H]1[C@@H]1C=C[C@H]2C1

R,barrier / kcal/mol,reaction energy / kcal/mol
trifluoromethoxy,13.1 ± 1.3,-23.6 ± 1.3
cyano,11.2 ± 1.1,-24.8 ± 1.1
chloro,11.8 ± 1.0,-24.9 ± 1.0
cyclopropyl,12.9 ± 0.7,-24.3 ± 0.7
hydroxy,11.2 ± 0.6,-25.7 ± 0.6